Loss of isocyanic acid, calculated (gas phase, no zero-point energy; products apart; closed-shell steps only; ±0.6 kcal/mol)

reaction energy in kcal/mol
C#CN[SiH2]C(C)N=C=O>>C#CN[SiH2]C=C.N=C=O  16.6
NC(=O)n1cccc1>>N=C=O.c1cc[nH]c1  17.9
NC(=O)CC(O)(O)C=O>>CC(O)(O)C=O.N=C=O  18.1
C=C(C)C(O)(O)CC(N)=O>>C=C(C)C(C)(O)O.N=C=O  19.2